Lowest calculated barriers found (gas phase, electronic energies; reactants and products apart; closed-shell steps only; machine-learned potential)

product, reaction energy, barrier (kcal/mol)

CON1CCC(Cl)C1=O
C=O.OC1=NCCC1Cl	-14 ± 1	48 ± 1  (loss of formaldehyde)
CO.O=C1N=CCC1Cl	-12 ± 1	67 ± 1  (loss of methanol)
CON1CCC(Cl)=C1O	+19 ± 1	77 ± 1  ([1,3] hydrogen shift)
CO[NH+]1CCC(Cl)=C1[O-]	+36 ± 1	81 ± 1  (hydrogen shift)
CO/N=C/CC(Cl)C=O	+18 ± 1	86 ± 1
CP1COC1O.NCPC#CO
CP1CO[C@@H]1O[C@H]([C]O)PCN	+9 ± 1	59 ± 1  (addition)
C=C1[C@@H](O)[C@](C)(S)CCN1C
C=C(C(O)C(C)=S)N(C)CC	+20 ± 1	79 ± 1
C=C(CO)N(C)CCC(C)=S	+23 ± 1	82 ± 1
C=C(C=O)N(C)CCC(C)S	+14 ± 1	95 ± 1
CN1CC[C@@]2(C)SC[C@H]1[C@H]2O	+70 ± 1	99 ± 1
C=C[C@@H](O)[C@](C)(S)CCN=C	+21 ± 1	101 ± 2
CSCC12N=S1N2N
CSC/C(N=S)=N\N	+2 ± 2	11 ± 2
CC1=C[C@@H](Cl)C(=O)[C@H]1Br
CC(/C=C/Cl)=C\Br.[C-]#[O+]	+19 ± 1	51 ± 1  (retro-[4+1] cycloaddition)
CC1=C[C@@H]2O[C@]2(Cl)[C@H]1Br	+24 ± 1	53 ± 1
C=C1C=CC(=O)C1Br.Cl	+12 ± 1	55 ± 1  (loss of hydrogen chloride)
CC(/C=C\Cl)=C(\Br)C=O	+21 ± 1	70 ± 2
CC1=CC(Cl)C(O)=C1Br	+8 ± 1	78 ± 1  ([1,3] hydrogen shift)
CC1=CC(Cl)=C(O)C1Br	+7 ± 1	79 ± 1  ([1,3] hydrogen shift)
C=C1[C@H](Br)[C@]2(O)[C@H](Cl)[C@H]12	+45 ± 1	87 ± 1
C=C=C1O[C@@H](N)[C@@]1(C)N
C=CC(=O)C(C)(N)C=N	-30 ± 1	30 ± 1
CC#COC(N)C(C)=N	+4 ± 1	55 ± 1
C=[C-]/C(OC=N)=C(\C)[NH3+]	+46 ± 1	60 ± 1
C=C=C1OC(N)C1=C.N	+20 ± 1	75 ± 1  (loss of ammonia)
CCC(C)(F)C(=S)NS
CCC(C)(F)/C(S)=N\S	+13 ± 1	43 ± 1  ([1,3] hydrogen shift)
CC[C@@](C)(F)[C@H]([S-])[NH+]=S	+36 ± 2	54 ± 1
CCC(F)(CS)C(N)=S	-12 ± 1	98 ± 1
C=C1COC(C)O1
C=COCC(C)=O	+4 ± 1	61 ± 1
CC=O.O=C1CC1	+35 ± 1	61 ± 1  (loss of acetaldehyde)
C=COCC(=C)O	+15 ± 1	61 ± 1
C=COC(=C)CO	+18 ± 1	73 ± 1
C=C(C)OC(C)=O	-16 ± 1	74 ± 2
C[C@H]1O[C@H]2C[C@H]2O1	+16 ± 1	83 ± 1
C=C(C=O)OCC	+6 ± 1	94 ± 2
C=C1CC1NO.CS/C(C)=N/N
CS[C@@](C)(N=N)[C@@]1(C)C[C@@H]1NO	-24 ± 1	28 ± 1  (addition)
CC1CNC(=N)C(=O)O1
CC1CN=C(N)C(=O)O1	-5 ± 1	48 ± 1  ([1,3] hydrogen shift)
C=CCNC(=N)C(=O)O	+8 ± 1	64 ± 1
CC(CN)OC(=O)C#N	+13 ± 1	73 ± 1
C/C=C/NC(=N)C(=O)O	+2 ± 1	73 ± 1
C=C=C=CC1(C)NO1
C=C=C=C/C(C)=[NH+]/[O-]	-13 ± 1	39 ± 2  (ring opening)
C#CC(=C)OC(C)=N	-49 ± 1	40 ± 1
C#CC(=C)NC(C)=O	-70 ± 1	41 ± 1
C=C=C=CC(=C)NO	-6 ± 1	64 ± 1
C=C=C=C=C(C)NO	+5 ± 1	68 ± 1
C=C(C)CC(F)(S)N=O
C=C(C)CC(F)([S-])[NH+]=O	+12 ± 1	25 ± 1  ([1,3] hydrogen shift)
C=C(C)C.O=NC(F)=S	+25 ± 2	37 ± 1
C=C1CONC(F)(S)C1	-15 ± 1	39 ± 1
C=C(C)CO/N=C(/F)S	-7 ± 1	40 ± 1  ([3,3] sigmatropic shift)
C=C(C)CC(=S)N=O.F	+13 ± 1	49 ± 1  (loss of hydrogen fluoride)